Calculated reactions, lowest barriers found (gas phase, no zero-point energy; products apart, ions in contact; closed-shell steps only; machine-learned potential)

Start: NC(CO)CCl
1. Cl.OCC1CN1; activation energy 262 ± 2 kJ/mol, energy change 125 ± 2 kJ/mol  (loss of hydrogen chloride)
2. C=C(N)CO.Cl; activation energy 265 ± 2 kJ/mol, energy change 59 ± 2 kJ/mol  (loss of hydrogen chloride)
3. [NH3+]C([CH-]Cl)CO; activation energy 275 ± 2 kJ/mol, energy change 246 ± 2 kJ/mol  ([1,3] hydrogen shift)
4. C=C(N)CCl.O; activation energy 301 ± 2 kJ/mol, energy change 33 ± 2 kJ/mol  (loss of water)
5. CCl.N=CCO; activation energy 355 ± 9 kJ/mol, energy change 85 ± 2 kJ/mol  (loss of chloromethane)
6. NC(C=O)CCl.[H][H]; activation energy 392 ± 2 kJ/mol, energy change 115 ± 2 kJ/mol  (loss of hydrogen)
7. C=O.NCCCl; activation energy 420 ± 2 kJ/mol, energy change 93 ± 2 kJ/mol  (loss of formaldehyde)

* * *

Start: C=C(O)C1(N)CN1
1. C=[NH+][C-](N)C(=C)O; activation energy 194 ± 2 kJ/mol, energy change 70 ± 2 kJ/mol  (ring opening)
2. C=C(O)C(=N)CN; activation energy 216 ± 9 kJ/mol, energy change -73 ± 2 kJ/mol
3. NC1=C(O)CNC1; activation energy 216 ± 9 kJ/mol, energy change -58 ± 2 kJ/mol  ([1,3] shift of a group)
4. CC(=O)C1(N)CN1; activation energy 248 ± 2 kJ/mol, energy change -42 ± 2 kJ/mol  ([1,3] hydrogen shift)
5. C/C(O)=C(/N)C=N; activation energy 274 ± 9 kJ/mol, energy change -90 ± 2 kJ/mol
6. C#CC1(N)CN1.O; activation energy 371 ± 2 kJ/mol, energy change 152 ± 2 kJ/mol  (loss of water)

* * *

Start: CCC1=CCCNC1
1. C=C/C=C(/CC)CN; activation energy 283 ± 2 kJ/mol, energy change 52 ± 2 kJ/mol
2. C=C(CC)CCC=N; activation energy 336 ± 3 kJ/mol, energy change 37 ± 2 kJ/mol

* * *

Start: CO[C@](F)(Br)O[C@@H](F)S
1. COC(=O)F.FC=[SH+].[Br-]; activation energy 135 ± 3 kJ/mol, energy change 123 ± 3 kJ/mol
2. COC(F)(Br)OC=S.F; activation energy 186 ± 3 kJ/mol, energy change 34 ± 3 kJ/mol  (loss of hydrogen fluoride)
3. COC(O)(F)Br.FC=S; activation energy 196 ± 3 kJ/mol, energy change 45 ± 3 kJ/mol
4. CBr.O=C(F)OC(F)S; activation energy 243 ± 3 kJ/mol, energy change -47 ± 3 kJ/mol  (loss of bromomethane)
5. COC(F)(F)Br.O=CS; activation energy 291 ± 3 kJ/mol, energy change 7 ± 3 kJ/mol
6. CF.O=C(Br)OC(F)S; activation energy 310 ± 3 kJ/mol, energy change 4 ± 3 kJ/mol  (loss of fluoromethane)